Easiest reactions found, calculated (gas phase, electronic energies; reactants and products apart; closed-shell steps only; ±0.6 kcal/mol)

Reactions of C#CC(N)C#CCCCl
* C=C1C(=C=CCCl)C1N, Ea = 49.3 kcal/mol; ΔE 7.9 kcal/mol
* C#CC(N)C#CC=C.Cl, Ea = 62.2 kcal/mol; ΔE 17.2 kcal/mol  (loss of hydrogen chloride)
* C#C.N=CC#CCCCl, Ea = 70.7 kcal/mol; ΔE 17.8 kcal/mol  (loss of acetylene)
* C#CCCCl.C#C[C]N, Ea = 74.5 kcal/mol; ΔE 47.7 kcal/mol
* C#CC=N.C#CCCCl, Ea = 77.2 kcal/mol; ΔE 18.1 kcal/mol
* C=C1NC1C#CCCCl, Ea = 91.7 kcal/mol; ΔE 1.8 kcal/mol

Reactions of C=CNC(NN)SCBr
* CC=N.N/N=C\SCBr, Ea = 45.4 kcal/mol; ΔE 5.6 kcal/mol
* CC=N.N/N=C/SCBr, Ea = 49.2 kcal/mol; ΔE 7.7 kcal/mol
* C/C=N/C(NN)SCBr, Ea = 66.8 kcal/mol; ΔE -2.6 kcal/mol  ([1,3] hydrogen shift)

Reactions of [N-]=[N+]=CC(=O)COC(F)(F)F
* FC(F)(F)OCc1cnno1, Ea = 11.2 kcal/mol; ΔE 7.8 kcal/mol  (ring closure (ring of 5))
* N#N.[O-]C1=C[O+](C(F)(F)F)C1, Ea = 39.6 kcal/mol; ΔE 39.4 kcal/mol  (loss of nitrogen)
* O=C1C=NNC1OC(F)(F)F, Ea = 60.3 kcal/mol; ΔE -4.8 kcal/mol

Reactions of OC#CCC=S.[O-]C1=C[NH2+]S1
* O=C1CNS1.OC#C/C=C\S, Ea = 6.9 kcal/mol; ΔE -34.0 kcal/mol

Reactions of C[C@H]1CC[C@H](F)OC1=O
* CC(CCC=O)C(=O)F, Ea = 46.9 kcal/mol; ΔE 8.2 kcal/mol
* CC1CC=COC1=O.F, Ea = 57.9 kcal/mol; ΔE 16.1 kcal/mol  (loss of hydrogen fluoride)
* CC(C=O)CCC(=O)F, Ea = 67.5 kcal/mol; ΔE 7.3 kcal/mol
* CC(C/C=C/F)C(=O)O, Ea = 72.8 kcal/mol; ΔE 12.3 kcal/mol
* CC(=C=O)CCC(O)F, Ea = 73.5 kcal/mol; ΔE 28.8 kcal/mol
* CC1=C(O)OC(F)CC1, Ea = 75.4 kcal/mol; ΔE 16.2 kcal/mol  ([1,3] hydrogen shift)
* CC(C/C=C\F)C(=O)O, Ea = 84.6 kcal/mol; ΔE 11.7 kcal/mol

Reactions of CC(F)(F)C(=O)Cl
* C[C@]1(F)O[C@@]1(F)Cl, Ea = 67.7 kcal/mol; ΔE 26.5 kcal/mol
* C=C(F)C(=O)Cl.F, Ea = 69.5 kcal/mol; ΔE 19.8 kcal/mol  (loss of hydrogen fluoride)
* CC(F)(Cl)C(=O)F, Ea = 73.2 kcal/mol; ΔE -0.3 kcal/mol
* CC(F)(F)Cl.[C-]#[O+], Ea = 76.0 kcal/mol; ΔE 4.2 kcal/mol  (loss of carbon monoxide)
* CC(=O)C(F)(F)Cl, Ea = 81.3 kcal/mol; ΔE 8.0 kcal/mol

Reactions of CC(=N)CN(C)N
* C=C(C)N.CN=N, Ea = 49.8 kcal/mol; ΔE 14.8 kcal/mol
* C/N=C/C(C)=N.N, Ea = 64.1 kcal/mol; ΔE -14.3 kcal/mol  (loss of ammonia)
* C=C(N)CN(C)N, Ea = 69.3 kcal/mol; ΔE 1.4 kcal/mol  ([1,3] hydrogen shift)
* C=NCC(C)=N.N, Ea = 74.5 kcal/mol; ΔE -8.2 kcal/mol  (loss of ammonia)
* C/C(N)=C\N(C)N, Ea = 85.3 kcal/mol; ΔE 3.5 kcal/mol  ([1,3] hydrogen shift)
* CC#N.CN(C)N, Ea = 99.6 kcal/mol; ΔE 6.2 kcal/mol